Isomers by computed energy, kcal/mol (gas phase, electronic energies; best shapes found; ±0.7 kcal/mol)

| isomer | energy |
|---|---|
| N=C1CCC(Br)C1=N | 0.0 |
| N#CC(=N)CCCBr | 3.6 |
| CCC(Br)C(=N)C#N | 3.9 |
| [NH-]C1=C(Br)CCC1=[NH2+] | 21.8 |

| isomer | energy |
|---|---|
| C/C(C=O)=N\NC(N)=O | 0.0 |
| CC1(C=O)NN=C(N)O1 | 14.0 |
| C[C@]12CO[C@](N)(N=N1)O2 | 19.2 |
| CC1(C=O)NNC(=N)O1 | 19.8 |
| CC(O)(C=O)NN=C=N | 37.6 |

| isomer | energy |
|---|---|
| FC1CNCP(S)C1 | 0.0 |
| FC1CNP(CS)C1 | 2.5 |
| FC1CN[PH]2(CS2)C1 | 20.4 |
| NCC(F)C/P=C/S | 26.7 |

| isomer | energy |
|---|---|
| Cl[C@H]1[C@H]2C=CN[C@@H]1C2 | 0.0 |
| Cl[C@H]1C=C[C@@H]2C[C@H]1N2 | 3.7 |
| C=C/C=C\C(Cl)C=N | 9.0 |

| isomer | energy |
|---|---|
| CS/N=C1/C=C(C)CCC1 | 0.0 |
| CCCC(C)=C=C=NSC | 46.6 |
| CSNC1=C=C(C)CCC1 | 48.1 |
| C=CCC(C)=C=CNSC | 50.5 |

| isomer | energy |
|---|---|
| CCC(=O)C(=O)CSC(C)=O | 0.0 |
| CC(=O)CCC(=O)/C(O)=C/S | 3.2 |
| CC(=O)CCC(=O)C(=O)CS | 5.1 |
| CC(=O)CCC(=O)C1(O)CS1 | 8.7 |
| CC(=O)CCC1(O)SCC1=O | 9.3 |
| CC1(O)CC=C(C(=O)CS)O1 | 10.3 |
| C=C(O)CCC(=O)C(=O)CS | 18.1 |

| isomer | energy |
|---|---|
| CC1=CC(=O)C(O)(CC(F)(F)F)C1 | 0.0 |
| C=C1CC(=O)C(O)(CC(F)(F)F)C1 | 9.3 |
| C=C(C)/C=C(\O)C(=O)CC(F)(F)F | 16.3 |
| C=C(C)CC(=O)C(=O)CC(F)(F)F | 18.1 |
| CC1=CC(C(=O)CC(F)(F)F)OC1 | 18.3 |
| C=C1COC(CC(F)(F)F)C(=O)C1 | 19.2 |
| C=C(C)C(C=O)C(=O)CC(F)(F)F | 20.8 |
| C=C(C)/C=C1/OC1(O)CC(F)(F)F | 48.1 |
| C=C(C)CC1(O)O/C1=C/C(F)(F)F | 51.2 |

| isomer | energy |
|---|---|
| O=C(Cc1ccco1)C1(O)CC=CC1 | 0.0 |
| O=C1CC=CCOC1Cc1ccco1 | 9.7 |
| C=CCCC(=O)C(=O)Cc1ccco1 | 10.0 |
| C=CC[C@H]1C(=O)C(=O)C[C@H]2C=C[C@H]1O2 | 65.4 |

| isomer | energy |
|---|---|
| O=C1CCCC(O)=N1 | 0.0 |
| O=C1CCCNC1=O | 6.6 |
| O=C1CCCN=C1O | 12.6 |
| O=C1N2CCCC12O | 43.9 |

| isomer | energy |
|---|---|
| CC1=NC(=O)C(C)(CN)S1 | 0.0 |
| CC1=NC(=O)C(C)(S)CN1 | 0.1 |
| CC1=[NH+]CC(C)([S-])C(=O)N1 | 14.6 |
| CN/C(C)=N\C(=O)C(C)=S | 19.1 |
| CC(=S)CNC(C)N=C=O | 19.2 |
| C=N/C(C)=N\C(O)=C(\C)S | 41.5 |